Computed reactions, easiest found (gas phase, no zero-point energy; relative to separate molecules; products apart, ions in contact; from a machine-learned potential, ±3 kJ/mol)

reaction, barrier, reaction energy (kJ/mol)
C/C=C(F)/C(O)=C(\N)CC -> CCC(=N)/C(O)=C(/F)CC | 119 | -17
Br.O=[N+]([O-])/C=C/C1CCC1 -> [O-]/[N+](O)=C\C(Br)C1CCC1 | 102 | -39
Br.O=[N+]([O-])/C=C/C1CCC1 -> O=[N+](O)/C=C/C1CCC1.[Br-] | 105 | 103
Br.O=[N+]([O-])/C=C/C1CCC1 -> Br/C=C/C1CCC1.O=NO | 205 | -2